Substituent effects on [R]CC(O)C#N, computed (gas phase, no zero-point energy; products apart; closed-shell steps only; lowest routes found)

R = cyclobutyl: N#CC(O)CC1CCC1 → CC1CCC1.N#CC=O

barrier, reaction energy (kcal/mol)
R = carbamoyl, 99.5 ± 0.6, 23.8 ± 0.6
R = trifluoromethyl, 101.5 ± 0.7, 16.0 ± 0.6
R = chloro, 100.4 ± 0.4, 21.1 ± 0.4
R = methyl, 96.4 ± 0.4, 21.9 ± 0.4
R = phenyl, 95.5 ± 0.8, 22.8 ± 0.8
R = dimethylphosphino, 94.7 ± 0.6, 20.0 ± 0.6
R = dihydroxyboryl, 93.8 ± 0.7, 21.6 ± 0.6
R = hydroxy, 100.1 ± 0.5, 25.4 ± 0.4
R = methoxy, 105.6 ± 0.5, 24.2 ± 0.5
R = silyl, 92.9 ± 0.5, 18.7 ± 0.4
R = trimethylsilyl, 91.0 ± 0.7, 20.1 ± 0.6
R = 4-methoxyphenyl, 95.0 ± 0.9, 23.4 ± 0.9
R = bromo, 99.8 ± 0.4, 20.9 ± 0.4
R = 4-aminophenyl, 95.0 ± 0.8, 23.9 ± 0.8
R = methoxymethyl, 97.7 ± 0.6, 22.3 ± 0.6
R = acetyl, 98.5 ± 0.6, 22.6 ± 0.6
R = 4-fluorophenyl, 96.1 ± 0.9, 22.5 ± 0.8
R = 4-methylphenyl, 95.4 ± 0.8, 23.2 ± 0.8
R = 4-(trifluoromethyl)phenyl, 94.9 ± 1.1, 20.5 ± 1.1
R = acetamido, 100.1 ± 0.7, 26.4 ± 0.6
R = 2-oxopropyl, 83.6 ± 0.6, 22.4 ± 0.6
R = carboxymethyl, 98.9 ± 0.7, 23.4 ± 0.6
R = vinyl, 44.7 ± 0.5, 22.3 ± 0.5
R = 4-cyanophenyl, 96.0 ± 0.9, 21.2 ± 0.9
R = difluoromethyl, 100.6 ± 0.6, 19.2 ± 0.6
R = 2-furyl, 95.7 ± 0.7, 21.5 ± 0.7
R = mercapto, 97.6 ± 0.4, 23.4 ± 0.4
R = formyl, 98.8 ± 0.5, 21.2 ± 0.5
R = propynyl, 96.8 ± 0.6, 21.4 ± 0.6
R = methoxycarbonyl, 100.0 ± 0.7, 22.4 ± 0.6
R = dimethylamino, 95.1 ± 0.6, 24.2 ± 0.6
R = cyclobutyl, 96.4 ± 0.6, 22.2 ± 0.6
R = chloromethyl, 99.0 ± 0.5, 21.4 ± 0.5
R = fluoromethyl, 99.8 ± 0.5, 21.4 ± 0.5
R = hydroxymethyl, 100.3 ± 0.5, 24.4 ± 0.5
R = tert-butyl, 94.7 ± 0.7, 19.4 ± 0.6
R = cyano, 99.2 ± 0.5, 16.8 ± 0.5
R = 2-thienyl, 96.1 ± 0.7, 22.1 ± 0.7
R = amino, 103.0 ± 0.4, 26.6 ± 0.4